Computed reactions, easiest found (electronic energies, gas phase; reactants and products apart; closed-shell steps only)

product, reaction energy, barrier (kcal/mol)

# CCC#C/C(C)=C(/C)O
CCC=C=C(C)C(C)=O	-7.3 ± 0.4	40.4 ± 0.4  ([1,5] hydrogen shift)
C/C=C\C=C(/C)C(C)=O	-20.7 ± 0.4	76.5 ± 0.4
C=C(O)C(C)C#CCC	8.5 ± 0.4	84.7 ± 0.4  ([1,3] hydrogen shift)
C=C=C(C)C#CCC.O	35.0 ± 0.4	85.3 ± 0.4  (loss of water)
C.CCC#CC(C)=C=O	21.6 ± 0.4	96.5 ± 0.4  (loss of methane)
C#C/C(C)=C(/C)O.C=C	29.9 ± 0.4	111.5 ± 0.4  (loss of ethylene)

* * *

# COCOCC1CC1.O
CO.OCOCC1CC1	4.4 ± 0.4	82.2 ± 0.4
COCOCCCCO	-17.2 ± 0.4	85.2 ± 0.4
COCOCC(C)CO	-18.7 ± 0.4	87.7 ± 0.4

* * *

# C=C/C=C/OC.COCOCCF
C/C=C\[C@H](OC)[C@@H](OC)OCCF	-19.4 ± 0.9	55.9 ± 0.9  (addition)
C/C=C\C(COCOCCF)OC	-17.3 ± 0.9	59.6 ± 0.9  (addition)
COC/C=C\CC(F)COCOC	-17.7 ± 0.9	62.2 ± 2.2  (addition)
CO/C=C/[C@H](C)[C@@H](F)COCOC	-20.6 ± 0.9	94.6 ± 0.9  (addition)

* * *

# O=C(Br)CO
Br.O=C=CO	41.6 ± 0.4	44.0 ± 0.4  (loss of hydrogen bromide)
OCBr.[C-]#[O+]	8.4 ± 0.4	59.4 ± 0.5  (loss of carbon monoxide)
O=C(O)CBr	-13.0 ± 0.3	65.4 ± 0.4
O/C=C(/O)Br	17.5 ± 0.4	78.1 ± 0.3  ([1,3] hydrogen shift)
O=CC(=O)Br.[H][H]	33.1 ± 0.3	100.8 ± 0.4  (loss of hydrogen)

* * *

# NC(=O)COCOCC(F)(F)F
N=C(O)COCOCC(F)(F)F	11.5 ± 0.8	47.2 ± 0.8  ([1,3] hydrogen shift)
COCC(N)=O.O=CC(F)(F)F	18.7 ± 0.8	78.6 ± 0.8
F.NC(=O)COCOC=C(F)F	35.4 ± 0.8	79.5 ± 0.8  (loss of hydrogen fluoride)
N.O=C=COCOCC(F)(F)F	50.6 ± 0.8	80.2 ± 0.8  (loss of ammonia)
COCOCC(F)(F)F.N=C=O	16.8 ± 0.8	109.7 ± 0.8  (loss of isocyanic acid)

* * *

# COBN=C=CC=N
COBN/C=C\C#N	-32.3 ± 0.6	37.0 ± 0.6  ([1,5] shift of a group)
COB/N=C1/C=CN1	13.0 ± 0.6	40.4 ± 0.6  (ring closure (ring of 4))
C#CNBOC.C#N	22.1 ± 0.6	48.3 ± 0.6  (loss of hydrogen cyanide)
C#N.C=C=NBOC	12.9 ± 0.6	72.2 ± 0.6  (loss of hydrogen cyanide)
COBNC#CC=N	9.7 ± 0.6	94.7 ± 0.6

* * *

# COCOCC(C)C.[SiH4]
COCC(C)C.CO[SiH3]	-31.3 ± 0.6	60.2 ± 0.7
CC(C)CO[SiH3].COC	-31.8 ± 0.6	61.4 ± 0.7
CC(C)C.COCO[SiH3]	-39.8 ± 0.6	70.2 ± 0.7
COCOCC(C)C[SiH3].[H][H]	5.3 ± 0.6	75.8 ± 0.6
COCOC([SiH3])C(C)C.[H][H]	8.6 ± 0.6	85.1 ± 0.6

* * *

# FC(F)COCOCCl
F.F/C=C/OCOCCl	22.6 ± 0.6	72.6 ± 0.6  (loss of hydrogen fluoride)
COCC(F)F.O=CCl	5.6 ± 0.6	73.0 ± 0.6
C=O.FC(F)COCCl	16.0 ± 0.6	79.4 ± 0.6  (loss of formaldehyde)
COCCl.O=CC(F)F	14.6 ± 0.6	80.9 ± 0.6
FCC(F)OCOCCl	0.4 ± 0.6	83.4 ± 0.6
CCl.O=COCC(F)F	-10.8 ± 0.6	83.8 ± 0.7  (loss of chloromethane)
C=C(F)F.OCOCCl	16.9 ± 0.6	86.0 ± 0.6
CC(F)F.O=COCCl	-13.7 ± 0.6	108.7 ± 2.1